Computed reactions and their energies (electronic energies, gas phase; reactants and products apart; ±2 kJ/mol)

Reactions of C=CN(C)C.O=C(Cl)CBr
1. C[N+](C)=CCC([O-])(Cl)CBr; reaction energy +33 kJ/mol
2. CC(O/C(Cl)=C\Br)N(C)C; reaction energy -1 kJ/mol
3. CN(C)C(CCl)C(=O)CBr; reaction energy -62 kJ/mol

Reactions of BO.CCCC(=O)Cl
1. CCCC(Cl)OBO; reaction energy -184 kJ/mol
2. CCCC1(Cl)O[BH2-][OH+]1; reaction energy +49 kJ/mol
3. BOC(=O)CCC.Cl; reaction energy -2 kJ/mol
4. CCC(BO)C(=O)Cl.[H][H]; reaction energy +12 kJ/mol
5. CC(BO)CC(=O)Cl.[H][H]; reaction energy +12 kJ/mol
6. BOC(O)(Cl)CCC; reaction energy -5 kJ/mol

Reactions of CCNOC(Cl)=C(F)F
1. CC=N.O=C(Cl)C(F)F; reaction energy -191 kJ/mol
2. CCNC(F)(F)C(=O)Cl; reaction energy -286 kJ/mol